Computed reactions, easiest found (gas phase, no zero-point energy; products apart, ions in contact; closed-shell steps only; from a machine-learned potential)

# C=C(/C=C/C1CCC1)CC
1. CCC1=CC[C@@H]2CC[C@@H]2C1; barrier 81.6 ± 2.0 kcal/mol   energy change -16.7 ± 0.4 kcal/mol

---

# C#CCO[O+](C)COC
1. C#CC[O+](C)OC.C=O; barrier 61.7 ± 0.4 kcal/mol   energy change 8.1 ± 0.4 kcal/mol

---

# C=CC(OC(C)=O)C(C)C
1. CC(=O)OC/C=C/C(C)C; barrier 43.1 ± 0.4 kcal/mol   energy change 0.3 ± 0.4 kcal/mol
2. C=CC=C(C)C.CC(=O)O; barrier 50.4 ± 0.4 kcal/mol   energy change 9.6 ± 0.4 kcal/mol
3. C/C=C/OC(C)=O.C=CC; barrier 61.6 ± 0.4 kcal/mol   energy change 24.6 ± 0.4 kcal/mol
4. CC(=O)CCC(=O)C(C)C; barrier 73.4 ± 0.4 kcal/mol   energy change -7.2 ± 0.4 kcal/mol
5. C=C1OCCC(C(C)C)O1; barrier 76.5 ± 0.4 kcal/mol   energy change 17.0 ± 0.4 kcal/mol
6. C=C=O.C=CC(O)C(C)C; barrier 77.0 ± 0.4 kcal/mol   energy change 39.5 ± 0.4 kcal/mol
7. CC(C)[C@@H]1OC(=O)C[C@@H]1C; barrier 95.1 ± 0.4 kcal/mol   energy change -18.1 ± 0.4 kcal/mol